Easiest calculated reactions found for COCC1CO1, by partner (gas phase, electronic energies; reactants and products apart; closed-shell steps only; from a machine-learned potential)

| partner | products | barrier (kcal/mol) | reaction energy (kcal/mol) |
|---|---|---|---|
| diazomethane | N#N.[CH2-][O+](C)CC1CO1 | 29.4 ± 0.6 | 19.9 ± 0.6 |
| hydrazine | COCC(CO)NN | 44.3 ± 0.6 | -35.3 ± 0.6 |
| dimethylamine | COCC(CO)N(C)C | 45.8 ± 0.6 | -32.3 ± 0.6 |
| methylamine | CNC(CO)COC | 48.1 ± 0.6 | -32.9 ± 0.6 |
| pyrrole | COCC(CO)n1cccc1 | 51.6 ± 0.8 | -31.8 ± 0.8 |
| phosphine | COCC(P)CO | 58.8 ± 2.1 | -37.0 ± 0.5 |